Calculated reactions (electronic energies, gas phase; machine-learned potential, ±3 kJ/mol)

CS(=O)C(Br)CC[SiH3]

| product | barrier (kJ/mol) |
|---|---|
| CSO.[SiH3]C/C=C/Br | 165 |
| C[S+](O)[C-](Br)CC[SiH3] | 206 |
| [CH2-][S+](O)C(Br)CC[SiH3] | 220 |
| Br.CS(=O)/C=C/C[SiH3] | 251 |

CC(=O)OC(Br)CC[SiH3]

| product | barrier (kJ/mol) |
|---|---|
| C[C@H]1O[SiH2]CC[C@H](Br)O1 | 188 |
| Br.CC(=O)O/C=C\C[SiH3] | 188 |
| CC(=O)O.[SiH3]C/C=C\Br | 239 |
| CC(=O)O.[SiH3]C/C=C/Br | 239 |
| C=C(O)OC(Br)CC[SiH3] | 316 |